Computed activation energies (electronic energies, gas phase; relative to separate molecules; closed-shell steps only; from a machine-learned potential)

reaction, barrier (kcal/mol)
ClC1CNOC1.FC12C=C1C2>>FC1=C[C@@H]([C@@]2(Cl)CNOC2)C1,20.6 ± 0.8
CO[C@@]1(C)N[C@H](O)CO1>>CC1=NC(O)CO1.CO,46.1 ± 0.6
CO[C@@]1(C)N[C@H](O)CO1>>CO/C(C)=N\C(O)CO,59.6 ± 0.7
CO[C@@]1(C)N[C@H](O)CO1>>CO/C(C)=N/C(O)CO,61.3 ± 0.7
C[C@]1(O)O[C@@](C)(S)O1>>CC(=O)O.CC(=O)S,27.5 ± 0.6
C[C@@H]1C(=O)C[C@@H]2C[C@@H]21>>C[C@@H]1C(=O)C=C[C@@H]1C,76.0 ± 0.3
CN1NC1C(=O)Cl>>C/N=[NH+]/C=C(\[O-])Cl,38.5 ± 0.5
CN1NC1C(=O)Cl>>C/N=[NH+]\C=C(/[O-])Cl,53.9 ± 0.5
CN1NC1C(=O)Cl>>CN1NC1=C=O.Cl,59.2 ± 0.5
CN1NC1C(=O)Cl>>CN1C2C(=O)N21.Cl,69.7 ± 0.6
CN1NC1C(=O)Cl>>CN1[C]N1.Cl.[C-]#[O+],74.0 ± 0.5
CN1NC1C(=O)Cl>>CN1N/C1=C(\O)Cl,84.8 ± 0.5
CN(CN)CCN>>C=N.CNCCN,51.3 ± 0.5
CN(CN)CCN>>C=CN(C)CN.N,67.3 ± 0.5
CN(CN)CCN>>C=CN.CNCN,68.1 ± 0.5
CC(C)[C@@H](CO)[C@](C)(O)CS>>C/C(=C/S)C(CO)C(C)C.O,68.5 ± 0.8
CC(C)[C@@H](CO)[C@](C)(O)CS>>C/C(CS)=C(\CO)C(C)C.O,74.7 ± 0.8
CC(C)[C@@H](CO)[C@](C)(O)CS>>C=S.CC(C)[C@@H](CO)[C@H](C)O,82.8 ± 0.8
CC(C)[C@@H](CO)[C@](C)(O)CS>>CC(=O)C(CO)C(C)C.CS,86.7 ± 0.8
CC(C)[C@@H](CO)[C@](C)(O)CS>>CC(=O)CS.CC(C)CCO,90.1 ± 0.8
CC(C)[C@@H](CO)[C@](C)(O)CS>>C.CC(C)C(CO)C(=O)CS,92.0 ± 0.8
CC(C)[C@@H](CO)[C@](C)(O)CS>>C/C(O)=C/S.CC(C)CCO,106.6 ± 0.8
O=C=C1CN1CCP>>O=CC12CN1CCP2,36.2 ± 0.6
O=C=C1CN1CCP>>C=CP.O=CC1=NC1,49.3 ± 0.6
O=C=C1CN1CCP>>OC#CC/N=C/CP,56.8 ± 0.6
C#C/C=N/C(C)C=S>>C[C@@H]1[C@@H]2SC=C=CN12,36.6 ± 0.6
C#C/C=N/C(C)C=S>>C#C/C=N/C(C)=C/S,60.0 ± 0.6
C#C/C=N/C(C)C=S>>C#C/C=N/C=C.C=S,67.7 ± 0.6
C#C/C=N/C(C)C=S>>C=C=C[N-]C(C)C#[S+],84.0 ± 0.6
C#C/C=N/C(C)C=S>>C=C=CN1CC1C=S,89.3 ± 0.6
CCN(C)C(C#CO)N=O>>CCN(C)c1cc(O)on1,31.9 ± 0.7
CCN(C)C(C#CO)N=O>>C/C=N/C.OC#C/C=N\O,34.5 ± 0.7
CCN(C)C(C#CO)N=O>>CC[NH+](C)C(C#C[O-])N=O,37.9 ± 0.7
CCN(C)C(C#CO)N=O>>C/C=N/C.OC#C/C=N/O,40.0 ± 0.8
B/C(C)=C/OC(C)O>>BC(C)C=O.CC=O,38.5 ± 0.6
B/C(C)=C/OC(C)O>>B/C(C)=C/O.CC=O,51.2 ± 0.6
CS[C@@H]1SCCS[C@@H]1C>>CS/C=C(/C)SCCS,66.3 ± 2.1
CS[C@@H]1SCCS[C@@H]1C>>C=CS[C@H](C)[C@@H](S)SC,80.1 ± 0.6